Calculated reactions (gas phase, electronic energies; reactants and products apart; closed-shell steps only)

CC[CH:2]1C=[CH:1]CC1.c1c[cH:3][cH:4]o1 → CC[C:2]1=C[C@@H:1]([C@H:4]2OC=C[CH2:3]2)CC1 (addition): broken C2–H5; formed C1–C4, H5–C3; activation energy 40 ± 1 kcal/mol, ΔE -11 ± 1 kcal/mol

CCC1C[CH2:2]C=[CH:1]1.c1c[cH:3][cH:4]o1 → CC[C@H]1C[CH:2]=C[C@H:1]1[C@H:4]1OC=C[CH2:3]1 (addition): broken C2–H5; formed C1–C4, H5–C3; activation energy 42 ± 1 kcal/mol, ΔE -7 ± 1 kcal/mol

CC[CH:2]1C=[CH:1]CC1.c1c[cH:3][cH:4]o1 → CC[C:2]1=C[C@@H:1]([C@H:3]2C=CO[CH2:4]2)CC1 (addition): broken C2–H5; formed C1–C3, H5–C4; activation energy 45 ± 1 kcal/mol, ΔE -8 ± 1 kcal/mol

CCC1C[CH2:2]C=[CH:1]1.c1c[cH:3][cH:4]o1 → CC[C@H]1C[CH:2]=C[C@@H:1]1[C@H:4]1OC=C[CH2:3]1 (addition): broken C2–H5; formed C1–C4, H5–C3; activation energy 46 ± 1 kcal/mol, ΔE -9 ± 1 kcal/mol

C[CH2:1]C1C=CCC1.c1c[cH:3]o[cH:2]1 → C[C@H:1]([C@@H]1C=CCC1)[C@@H:2]1C=C[CH2:3]O1 (addition): broken C1–H4; formed C1–C2, H4–C3; activation energy 68 ± 1 kcal/mol, ΔE -4 ± 1 kcal/mol

CCC1CC[CH:1]=[CH:2]1.c1c[cH:3]co1 → CC[C@H]1CC[C@H:1]([c:3]2ccoc2)[CH2:2]1 (addition): broken C3–H4; formed C1–C3, C2–H4; activation energy 94 ± 1 kcal/mol, ΔE -23 ± 1 kcal/mol

C=[C:1]=C=NC(CN)=[CH2:2] → C=[C:1]1[C]N=C(CN)[CH2:2]1 (ring closure (ring of 5)): formed C1–C2; activation energy 42 ± 1 kcal/mol, ΔE 18 ± 2 kcal/mol

NCC(N=C=C=[CH2:1])=[CH2:2] → NCC1=NC#C[CH2:1][CH2:2]1 (ring closure (ring of 6)): formed C1–C2; activation energy 52 ± 1 kcal/mol, ΔE 20 ± 1 kcal/mol

C=C=[C:1]=N[C:2](=C)[CH2:3][NH2:4] → C=C=[CH:1]N=[C:2]=C.[CH2:3]=[NH:4] (fragmentation): broken C2–C3, N4–H5; formed C1–H5; activation energy 60 ± 1 kcal/mol, ΔE 24 ± 1 kcal/mol

NCC(N=[C:2]=C=[CH2:1])=[CH2:3] → NC/C(=N/[C:2]1=C=[CH:1]1)[CH3:3] (rearrangement): broken C1–H4; formed C1–C2, C3–H4; activation energy 83 ± 1 kcal/mol, ΔE 24 ± 1 kcal/mol

C1=C[CH2:2]C[CH:1]1[CH:3]=[O:4].F[B:5](F)F → C1=[CH:1]C[CH:2]=C1.F[B-:5](F)(F)[O+:4]=[CH2:3] (exchange): broken C1–C3, C2–H6; formed C3–H6, O4–B5; activation energy 59 ± 1 kcal/mol, ΔE 18 ± 1 kcal/mol

C1O[C:1]2=[C:2](C2)O1.CC(C)(N)[CH2:3][Cl:4] → CC(C)(N)[CH2:3][C@:1]12C[C@@:2]1([Cl:4])OCO2 (two become one): broken C3–Cl4; formed C1–C3, C2–Cl4; activation energy 46 ± 2 kcal/mol, ΔE -76 ± 1 kcal/mol

CCC(CF)C(N=[CH2:1])=[CH2:2] → CCC(CF)C1=N[CH2:1][CH2:2]1 (ring closure (ring of 4)): formed C1–C2; activation energy 39 ± 1 kcal/mol, ΔE 2 ± 1 kcal/mol

C=NC(=[CH2:1])[CH:2](CF)[CH2:3][CH3:4] → C=N/C([CH3:1])=[CH:2]\CF.[CH2:3]=[CH2:4] (loss of ethylene): broken C2–C3, C4–H5; formed C1–H5; activation energy 59 ± 1 kcal/mol, ΔE 26 ± 1 kcal/mol

C=NC(=C)[CH:1](CC)[CH2:2][F:3] → C=NC(=C)[C:1](CC)=[CH2:2].[FH:3] (loss of hydrogen fluoride): broken C1–H4, C2–F3; formed F3–H4; activation energy 62 ± 1 kcal/mol, ΔE 10 ± 1 kcal/mol

C=[C:2](N=[CH2:1])[CH:3](CC)[CH2:4]F → C=[C:2]=N[CH3:1].CC/[CH:3]=[CH:4]/F (fragmentation): broken C2–C3, C4–H5; formed C1–H5; activation energy 64 ± 1 kcal/mol, ΔE 31 ± 1 kcal/mol

C=N[C:1](C(CC)[CH2:3]F)=[CH2:2] → C=N[C@:1]1([CH3:2])[C@@H](CC)[C@@H:3]1F (rearrangement): broken C3–H4; formed C1–C3, C2–H4; activation energy 72 ± 1 kcal/mol, ΔE 12 ± 1 kcal/mol

C=C(C(CF)C[CH3:3])[N:2]=[CH2:1] → C=C1C(CF)C[CH2:3][N:2]1[CH3:1] (rearrangement): broken C3–H4; formed C1–H4, N2–C3; activation energy 80 ± 2 kcal/mol, ΔE -13 ± 1 kcal/mol

C[BH:3]C.C[C:1](C1C=CCC1)=[CH2:2] → C[C:1](C1C=CCC1)([CH3:2])[B:3](C)C (addition): broken B3–H4; formed C1–B3, C2–H4; activation energy 9 ± 1 kcal/mol, ΔE -29 ± 1 kcal/mol

CB[CH3:3].C[C:1](C1C=CCC1)=[CH2:2] → CB[CH2:3][CH2:2][C@H:1](C)[C@@H]1C=CCC1 (addition): broken C3–H4; formed C1–H4, C2–C3; activation energy 80 ± 1 kcal/mol, ΔE -19 ± 1 kcal/mol